Computed reactions, easiest found (gas phase, no zero-point energy; reactants and products apart; closed-shell steps only; from a machine-learned potential, ±0.7 kcal/mol)

Start: CP1SC1C#N.N/C(=C\Cl)CS
→ CP1S[C@@H]1C(=N)[C@H](Cl)C(=N)CS: activation energy 28.3 kcal/mol; energy change -8.0 kcal/mol
→ CP1S[C@@H]1C(=N)[C@H](Cl)/C(N)=C/S: activation energy 31.4 kcal/mol; energy change -10.4 kcal/mol
→ CP1S[C@@H]1C(=N)[C@@H](Cl)/C(N)=C/S: activation energy 32.0 kcal/mol; energy change -12.0 kcal/mol
→ CP1S[C@@H]1/C=N/[C@H](Cl)C(=N)CS: activation energy 48.9 kcal/mol; energy change -3.9 kcal/mol
→ CP1S[C@@H]1/C=N/[C@@H](Cl)C(=N)CS: activation energy 54.5 kcal/mol; energy change -3.8 kcal/mol

Start: C=C1CCCCN1CC
→ C=C.CC1=NCCCC1: activation energy 58.1 kcal/mol; energy change +16.0 kcal/mol
→ C=CCC/C(C)=N/CC: activation energy 70.4 kcal/mol; energy change +12.1 kcal/mol
→ C=CCCC(=C)NCC: activation energy 82.4 kcal/mol; energy change +15.3 kcal/mol

Start: CC1N=C1Br.NC1=CNOC1
→ C[C@@H]1N[C@@]1(Br)[C@@H]1NOCC1=N: activation energy 10.9 kcal/mol; energy change -38.2 kcal/mol

Start: COC(=C=O)C([SiH3])OC
→ CO[C@@H]1[SiH2][C@@]1(C=O)OC: activation energy 23.0 kcal/mol; energy change -0.4 kcal/mol
→ C=O.CO/C(C=O)=C/[SiH3]: activation energy 39.3 kcal/mol; energy change -9.1 kcal/mol
→ C=O.CO/C(C=O)=C\[SiH3]: activation energy 40.2 kcal/mol; energy change -8.6 kcal/mol
→ COC=C=C=O.CO[SiH3]: activation energy 41.3 kcal/mol; energy change -19.9 kcal/mol
→ CO[C@@H]1[C]O[SiH2][C@@H]1OC: activation energy 55.4 kcal/mol; energy change +5.5 kcal/mol
→ C=O.COC([SiH3])C#CO: activation energy 64.2 kcal/mol; energy change +29.9 kcal/mol